Easiest reactions found, calculated (gas phase, no zero-point energy; reactants and products apart; ±0.03 eV)

Reactions of N[C@]1(O)O[C@H]1O.S=C1CNCN1

| product | barrier (eV) | reaction energy (eV) |
|---|---|---|
| O[C@@H]1O[C@@]1(O)N[C@]1(S)CNCN1 | 1.72 | -0.09 |

Reactions of C1=NCC2COC=C12

| product | barrier (eV) | reaction energy (eV) |
|---|---|---|
| O=C[C@]12C=NC[C@H]1C2 | 1.96 | -0.07 |
| C1=NC=C2COCC12 | 3.04 | 0.18 |
| C1=N[C@H]2[C@H]3OC[C@@H]1[C@@H]23 | 3.97 | 0.42 |

Reactions of C#CN=C=C(CPC)OC

| product | barrier (eV) | reaction energy (eV) |
|---|---|---|
| C=C=N[C]/C(=C/PC)OC | 2.32 | 0.27 |
| C#C[NH+]1[C-]=C(CPC)OC1 | 2.41 | 1.59 |
| C#C.CO/C(C#N)=C\PC | 2.62 | -0.65 |
| COC=C=NC#CCPC | 3.28 | -0.05 |